Computed reactions, easiest found (electronic energies, gas phase; products apart; from a machine-learned potential, ±3 kJ/mol)

# C[C@@H](N)[C@@]1(O)C=NCO1
1. CC(N)C(=O)/C=N\CO; barrier 188 kJ/mol; ΔE = +55 kJ/mol
2. C#[N+][CH2-].CC(N)C(=O)O; barrier 235 kJ/mol; ΔE = +234 kJ/mol  (retro-[3+2] cycloaddition)
3. C=N[C@@H](O)C(=O)[C@@H](C)N; barrier 243 kJ/mol; ΔE = +29 kJ/mol
4. CC=N.OC1=CNCO1; barrier 255 kJ/mol; ΔE = +145 kJ/mol
5. C=CN.OC1=CNCO1; barrier 273 kJ/mol; ΔE = +157 kJ/mol
6. [C-]#[N+]CO[C@@H](O)[C@@H](C)N; barrier 329 kJ/mol; ΔE = +79 kJ/mol
7. C[C@@H](N)[C@@]1(O)[C]NCO1; barrier 332 kJ/mol; ΔE = +151 kJ/mol  ([1,2] hydrogen shift)
8. C=NCOC(=O)C(C)N; barrier 348 kJ/mol; ΔE = +4 kJ/mol
9. CCN.O=C1C=NCO1; barrier 354 kJ/mol; ΔE = +22 kJ/mol